Computed reactions, easiest found (gas phase, electronic energies; relative to separate molecules; ±0.6 kcal/mol)

**CC(=O)CCC(=O)O.N**
→ CC(N)(O)CCC(=O)O: activation energy 36.0 kcal/mol, energy change -5.4 kcal/mol  (addition)